[2,3] sigmatropic shift, calculated (electronic energies, gas phase; closed-shell steps only)

(reaction energy, barrier; kcal/mol)
- [C-]#[N+]C[N+](=O)[O-] → C=N[C]ON=O: 24 ± 1, 54 ± 1
- [C-]#[N+]CC#CC → C=C=C(C)C#N: -25 ± 1, 74 ± 1
- [C-]#[N+]Cc1cccs1 → C=C1SC=CC1C#N: -3 ± 1, 75 ± 2
- [C-]#[N+]Cc1ccc(C(F)(F)F)cc1 → C=C1C=CC(C(F)(F)F)=CC1C#N: 9 ± 1, 81 ± 2
- [C-]#[N+]Cc1ccncc1 → C=C1C=CN=CC1C#N: 8 ± 1, 82 ± 2
- [C-]#[N+]Cc1ccc(C#N)cc1 → C=C1C=CC(C#N)=CC1C#N: 10 ± 1, 82 ± 2